Loss of hydrogen, calculated barrier and reaction energy (gas phase, electronic energies; products apart; closed-shell steps only; from a machine-learned potential, ±1.8 kJ/mol)

(barrier, reaction energy; kJ/mol)
CC/N=C(\N)CSC → C/C=N\C(=N)CSC.[H][H]: 281, +156
CC=C=CN → C=CC#CN.[H][H]: 323, +153
BrC1=CCCN1 → BrC1=CCC=N1.[H][H]: 418, +113
CC1CC(S)=C(S)O1 → CC1C=C(S)C(=S)O1.[H][H]: 321, +68
C=C=CCF → C#C/C=C/F.[H][H]: 325, +146
CC[Si@@H](C)[C@@H](C)Cl → CC(Cl)[Si]1(C)CC1.[H][H]: 388, +192
CC(C)(C)SC(C)(C)[SiH3] → CC1(C)C[SiH2]C(C)(C)S1.[H][H]: 325, +28
BrC1=CCCN1 → BrC1=NCC=C1.[H][H]: 282, +96
CC=C=CF → C=CC#CF.[H][H]: 355, +206
C=C=CCCl → C#C/C=C/Cl.[H][H]: 331, +149
C=C=CCBr → C#C/C=C/Br.[H][H]: 336, +156
C=C=CCC(F)(F)F → C#C/C=C/C(F)(F)F.[H][H]: 342, +161